Isomers by computed energy, eV (electronic energies, gas phase; best shapes found)

BC/C(CCCO)=N/CO < OC/N=C1/[BH2-]C[OH+]CCC1 < OCNC1(CCC=[OH+])[BH2-]C1
0.00, 1.49 ± 0.03, 1.95 ± 0.09

COCC=C=N < C=C=C(N)OC < COC=C=CN < COCC#CN
0.00, 0.24 ± 0.02, 0.27 ± 0.02, 0.54 ± 0.02